Computed activation energies (gas phase, electronic energies; relative to separate molecules)

reaction, barrier (kcal/mol)
NC1C=CON1.O/C(F)=C(/O)P >> N[C@H]1C[C@H]([PH2]=C(O)C(=O)F)ON1  21 ± 1
NC1C=CON1.O/C(F)=C(/O)P >> N[C@H]1NOC[C@@H]1[C@@](O)(P)C(=O)F  29 ± 1
NC1C=CON1.O/C(F)=C(/O)P >> N[C@H]1C[C@H](O/C(P)=C(/O)F)ON1  40 ± 1
NC1C=CON1.O/C(F)=C(/O)P >> NC1=C[C@H]([C@@](O)(P)[C@H](O)F)ON1  42 ± 2
NC1C=CON1.O/C(F)=C(/O)P >> N[C@H]1NOC[C@@H]1O/C(F)=C(/O)P  49 ± 1
CC(=O)NC1NC(=O)NC1=O >> CC(=O)NC1NC(O)=NC1=O  54 ± 1
CC(=O)NC1NC(=O)NC1=O >> CC(=O)/N=C/C(=O)NC(N)=O  62 ± 1
CC(=O)NC1NC(=O)NC1=O >> CC(N)=O.O=C1C=NC(=O)N1  68 ± 1
CC(=O)NC1NC(=O)NC1=O >> CC(=O)/N=C/C(=O)NC(=N)O  70 ± 1
CC(=O)NC1NC(=O)NC1=O >> CC(=O)NC(N=C=O)C(N)=O  78 ± 1
CC(=O)NC1NC(=O)NC1=O >> CC(=O)Nc1[nH]c(=O)[nH]c1O  86 ± 1
CC(=O)NC1NC(=O)NC1=O >> C.O=C=NC1NC(=O)NC1=O  89 ± 1